Loss of hydrogen cyanide: 4 computed examples (electronic energies, gas phase; products apart; closed-shell steps only; machine-learned potential, ±0.6 kcal/mol)

barrier, reaction energy in kcal/mol
C=NC(F)(OC)C(=C)C>>C#N.COC(F)=C(C)C  48.0  7.5
C=N[C@]1(C)O[C@@H](C)OC1=N>>C#N.CC1=C(N)OC(C)O1  52.1  18.9
CCSCCC#N>>C#N.C=CSCC  101.5  28.6
N=C[C@@H]1[C@@H]2C(=O)[C@H]12>>C#N.O=C1[C@@H]2C[C@H]12  105.6  9.7